Computed reactions and their energies (gas phase, electronic energies; products apart; closed-shell steps only; ±0.8 kcal/mol)

product, reaction energy (kcal/mol)

Reactions of CC(C)[C@@H]1CC[C@](C)(F)[C@H]1C
CC1=CC[C@@H](C(C)C)[C@@H]1C.F	13.8  (loss of hydrogen fluoride)